Computed reactions, easiest found (electronic energies, gas phase; relative to the pair in contact; products in contact; from a machine-learned potential)

reactant: C1=C(C2CO2)C1.[Br-]
product: [O-]C/C=C1\CC1Br
barrier: 25 ± 1 kcal/mol
reaction energy: 17 ± 1 kcal/mol

reactant: C1=C(C2CO2)C1.[Br-]
product: [CH2-]/C(=C/Br)C1CO1
barrier: 32 ± 1 kcal/mol
reaction energy: 13 ± 1 kcal/mol

reactant: C1=C(C2CO2)C1.[Br-]
product: BrC/C=[C-]/C1CO1
barrier: 33 ± 1 kcal/mol
reaction energy: 21 ± 1 kcal/mol

reactant: C1=C(C2CO2)C1.[Br-]
product: C=C/C(Br)=C/C[O-]
barrier: 38 ± 1 kcal/mol
reaction energy: -5 ± 1 kcal/mol

reactant: C1=C(C2CO2)C1.[Br-]
product: [CH2-]/C=C(/Br)C1CO1
barrier: 40 ± 1 kcal/mol
reaction energy: 10 ± 1 kcal/mol

reactant: C1=C(C2CO2)C1.[Br-]
product: CC(=O)C1=CC1.[Br-]
barrier: 62 ± 2 kcal/mol
reaction energy: -30 ± 1 kcal/mol

reactant: C[S-].OB(O)C1=CC1
product: CS[B-](O)(O)C1=CC1
barrier: 14 ± 1 kcal/mol
reaction energy: -2 ± 1 kcal/mol

reactant: C[S-].OB(O)C1=CC1
product: C=CC(SC)=[B-](O)O
barrier: 25 ± 1 kcal/mol
reaction energy: -31 ± 1 kcal/mol

reactant: C[S-].OB(O)C1=CC1
product: [CH-]=C(CSC)B(O)O
barrier: 31 ± 1 kcal/mol
reaction energy: 2 ± 1 kcal/mol

reactant: C[S-].OB(O)C1=CC1
product: [CH2-]/C(=C/SC)B(O)O
barrier: 32 ± 1 kcal/mol
reaction energy: -18 ± 1 kcal/mol

reactant: C[S-].OB(O)C1=CC1
product: CS/C=C(/C)B([O-])O
barrier: 32 ± 1 kcal/mol
reaction energy: -33 ± 1 kcal/mol

reactant: C[S-].OB(O)C1=CC1
product: CSCC=C=[B-](O)O
barrier: 35 ± 2 kcal/mol
reaction energy: 1 ± 1 kcal/mol

reactant: OCC1=CC1.[Br-]
product: [CH2-]/C(=C/Br)CO
barrier: 35 ± 1 kcal/mol
reaction energy: 17 ± 1 kcal/mol

reactant: OCC1=CC1.[Br-]
product: [CH-]=C(CO)CBr
barrier: 41 ± 1 kcal/mol
reaction energy: 26 ± 1 kcal/mol

reactant: FC(F)C1=CC1.[C-]#N
product: N#CC1C[C-]1C(F)F
barrier: 10 ± 1 kcal/mol
reaction energy: -21 ± 1 kcal/mol

reactant: FC(F)C1=CC1.[C-]#N
product: N#CC1(C(F)F)[CH-]C1
barrier: 13 ± 1 kcal/mol
reaction energy: -12 ± 1 kcal/mol

reactant: FC(F)C1=CC1.[C-]#N
product: C#N.FC(F)C1=[C-]C1
barrier: 13 ± 1 kcal/mol
reaction energy: 13 ± 1 kcal/mol

reactant: FC(F)C1=CC1.[C-]#N
product: N#CC/C=[C-]/C(F)F
barrier: 27 ± 1 kcal/mol
reaction energy: -25 ± 1 kcal/mol

reactant: FC(F)C1=CC1.[C-]#N
product: [CH-]=C(CC#N)C(F)F
barrier: 30 ± 1 kcal/mol
reaction energy: -20 ± 1 kcal/mol

reactant: FC(F)C1=CC1.[C-]#N
product: C=C([CH-]C#N)C(F)F
barrier: 31 ± 1 kcal/mol
reaction energy: -51 ± 1 kcal/mol

reactant: COc1ccc(C2=CC2)cc1.[Br-]
product: C=C([CH-]Br)c1ccc(OC)cc1
barrier: 35 ± 1 kcal/mol
reaction energy: 16 ± 1 kcal/mol

reactant: COc1ccc(C2=CC2)cc1.[Br-]
product: COc1ccc(/[C-]=C\CBr)cc1
barrier: 40 ± 1 kcal/mol
reaction energy: 25 ± 1 kcal/mol

reactant: COc1ccc(C2=CC2)cc1.[Br-]
product: COc1ccc(Br)cc1.[C-]1=CC1
barrier: 99 ± 1 kcal/mol
reaction energy: 73 ± 1 kcal/mol

reactant: C1=C(c2ccco2)C1.O=[N+]=O
product: O=[N+]([O-])C1C=C[O+]=C1C1=CC1
barrier: 2 ± 1 kcal/mol
reaction energy: -6 ± 1 kcal/mol

reactant: C1=C(c2ccco2)C1.O=[N+]=O
product: C1=CC(=C2C=C2)[O+]=C1.O=[NH+][O-]
barrier: 7 ± 1 kcal/mol
reaction energy: -38 ± 1 kcal/mol

reactant: C1=CC1.[OH3+]
product: C=C[CH2+].O
barrier: 4 ± 1 kcal/mol
reaction energy: -35 ± 1 kcal/mol

reactant: O=C(O)C1=CC1.[Cl-]
product: [O-]C(O)=C=CCCl
barrier: 25 ± 1 kcal/mol
reaction energy: 4 ± 1 kcal/mol

reactant: O=C(O)C1=CC1.[Cl-]
product: C=C/C(Cl)=C(\[O-])O
barrier: 35 ± 1 kcal/mol
reaction energy: -19 ± 1 kcal/mol

reactant: O=C(O)C1=CC1.[Cl-]
product: [CH-]=C(CCl)C(=O)O
barrier: 39 ± 2 kcal/mol
reaction energy: 14 ± 1 kcal/mol